Easiest reactions found, calculated (gas phase, electronic energies; products apart; closed-shell steps only; ±3 kJ/mol)

reaction, reaction energy, barrier (kJ/mol)
SC1=C2CCCC1CC2 >> S=C1[C@@H]2CCC[C@H]1CC2  -193  119
SC1=C2CCCC1CC2 >> C=C.C=C1CCC=C1S  -18  132
C[C@@H]1[C@H](F)[C@@H]1C1=NC1 >> C=CC(F)/C=C1/CN1  -10  140
C[C@@H]1[C@H](F)[C@@H]1C1=NC1 >> CCC(F)/C=C1C=N\1  7  274
C[C@@H]1[C@H](F)[C@@H]1C1=NC1 >> CC(/C=C1C=N\1)CF  14  295
C[C@@H]1[C@H](F)[C@@H]1C1=NC1 >> CC(/C=C1C=N/1)CF  15  394
CC(=O)Nc1ccc(C)s1 >> CC(=O)/N=C1/CC=C(C)S1  51  316
CC(=O)Nc1ccc(C)s1 >> C/C([O-])=N/c1ccc(C)[sH+]1  258  347
CC(=O)Nc1ccc(C)s1 >> C.Cc1ccc(N=C=O)s1  67  353
CC1=CCCC(C)(C)C1=C=O >> CC1=C(C=O)C(C)(C)CC=C1  11  285
C=C(CO)C(C)(Cl)SC >> CSC/C(CO)=C(\C)Cl  -10  206
C=C(CO)C(C)(Cl)SC >> CS[C@@](C)(Cl)[C@@]1(C)CO1  31  294
C=C(CO)C(C)(Cl)SC >> C=CC(C)(Cl)SC.C=O  78  377
CC1=CPC=C=C1N >> Cc1c[pH]ccc1=N  -171  98
CC1=CPC=C=C1N >> C#C/C(N)=C(\C)C=P  -2  186